Isomers, calculated energies in kJ/mol (gas phase, no zero-point energy; best shapes found; from a machine-learned potential, ±3 kJ/mol)

C=N/C=C(/F)C(=C)CO  0
C=N/C=C(\F)C(=C)CO  13
C=NC1CC(CO)=C1F  54
FC1=C2COCNC1C2  126